Calculated relative energies of isomers, kcal/mol (electronic energies, gas phase; best shapes found; from a machine-learned potential)

isomer,energy
O=C(CO)OC1C=NCS1,0.0
OC[C@@H]1O[C@H]2N=CS[C@H]2O1,8.0 ± 0.7
C=NCC(=S)OC(=O)CO,19.7 ± 0.7
C=NC(C=S)OC(=O)CO,21.3 ± 0.7
C=N/C=C(\S)OC(=O)CO,21.5 ± 0.7
[O-]/C(=C\O)OC1C=[NH+]CS1,53.7 ± 2.1

---

isomer,energy
CNc1ncnn1CCS,0.0
C/N=c1\nc[nH]n1CCS,25.8 ± 0.7
C/N=c1\[nH][c-][nH+]n1CCS,46.8 ± 0.7
C/N=C1\[N-]CN=[N+]1CCS,54.8 ± 0.7
CN1/C(=N/C=N)N1CCS,66.4 ± 0.7